Computed reactions, easiest found (gas phase, no zero-point energy; reactants and products apart; closed-shell steps only)

Start: C=C1CNC1(F)C(C)C

| product | barrier (kcal/mol) | reaction energy (kcal/mol) | kind |
|---|---|---|---|
| C=C1CN=C1C(C)C.F | 37 ± 1 | 11 ± 1 | loss of hydrogen fluoride |
| C=C1CNC1=C(C)C.F | 43 ± 1 | 14 ± 1 | loss of hydrogen fluoride |
| C[C@@H]1C[C@]2(C)CN[C@]12F | 71 ± 2 | 1 ± 1 |  |
| CC(C)[C@@]1(F)N2C[C@]21C | 82 ± 1 | 15 ± 1 |  |
| C=C=C.CC(C)C(=N)F | 83 ± 2 | 17 ± 1 | retro-[2+2] cycloaddition |
| C=C1CNC(C)(C)C1F | 105 ± 1 | -16 ± 1 |  |

* * *

Start: C=C(O)CC#CCCN

| product | barrier (kcal/mol) | reaction energy (kcal/mol) | kind |
|---|---|---|---|
| C=C=CCC(=C)O.C=N | 56 ± 1 | 26 ± 1 |  |
| CC(=O)CC#CCCN | 61 ± 1 | -10 ± 1 | [1,3] hydrogen shift |
| NCCC1=CC=C(O)C1 | 75 ± 1 | -26 ± 1 |  |
| C=C(O)CC1=CCCN1 | 80 ± 1 | -27 ± 1 |  |
| C=C(O)C/C=C1\CCN1 | 81 ± 1 | -4 ± 1 |  |
| C#CO.C=C=CCCN | 86 ± 1 | 54 ± 1 |  |

* * *

Start: C=C=C(C#CCl)SCC

| product | barrier (kcal/mol) | reaction energy (kcal/mol) | kind |
|---|---|---|---|
| CC#CC#CCl.CC=S | 42 ± 1 | 16 ± 1 |  |
| C=C.C=CC(=S)C#CCl | 44 ± 1 | 9 ± 1 | loss of ethylene |
| C=C(CC)C(=S)C#CCl | 70 ± 1 | -19 ± 1 | [1,3] shift of a group |

* * *

Start: COC(O)C[S+]1[BH2-]C(=N)C1

| product | barrier (kcal/mol) | reaction energy (kcal/mol) | kind |
|---|---|---|---|
| CO.N=C1[BH2-][S+](CC=O)C1 | 46 ± 1 | 18 ± 1 | loss of methanol |
| BSCC(O)OC.C=C=N | 48 ± 1 | 12 ± 1 | retro-[2+2] cycloaddition |
| CO[C@@H](O)CSC[C@@H]1BN1 | 62 ± 1 | -1 ± 1 |  |
| COC(O)C[S+]1[BH2-]C(N)=C1 | 67 ± 1 | -3 ± 1 | [1,3] hydrogen shift |

* * *

Start: BrC1=NCCC1.ONCBr

| product | barrier (kcal/mol) | reaction energy (kcal/mol) | kind |
|---|---|---|---|
| [O-][NH+](CBr)C1(Br)CCCN1 | 18 ± 1 | 6 ± 1 | addition |
| BrCNOC1(Br)CCCN1 | 44 ± 1 | -13 ± 1 | addition |

* * *

Start: C[C@@H]1CS[C@H]2[C@@H]1[C@H](C)[Si@@H]2C

| product | barrier (kcal/mol) | reaction energy (kcal/mol) | kind |
|---|---|---|---|
| C=C(C)[C@H]1[C@H](C)[Si@H](C)[C@H]1S | 76 ± 2 | 17 ± 1 |  |

* * *

Start: C/C=C(\C)N(C)C(C)(O)CC

| product | barrier (kcal/mol) | reaction energy (kcal/mol) | kind |
|---|---|---|---|
| C/C=C(\C)NC.CCC(C)=O | 37 ± 1 | 3 ± 1 |  |

* * *

Start: CCOC(O)=C=CN

| product | barrier (kcal/mol) | reaction energy (kcal/mol) | kind |
|---|---|---|---|
| CCOC([O-])=C=C[NH3+] | 25 ± 1 | 20 ± 1 | [1,5] hydrogen shift |
| C=C.N/C=C\C(=O)O | 38 ± 1 | -33 ± 1 | loss of ethylene |
| C=C.N/C=C/C(=O)O | 38 ± 1 | -28 ± 1 | loss of ethylene |
| CCO/C(O)=C/C=N | 48 ± 1 | -23 ± 1 | [1,3] hydrogen shift |
| CCO.N=CC#CO | 49 ± 1 | 29 ± 1 | loss of ethanol |
| CCOC#CC=N.O | 50 ± 1 | 23 ± 1 | loss of water |
| CC=O.NCC#CO | 55 ± 1 | 24 ± 1 | loss of acetaldehyde |

* * *

Start: CCC(C)(Br)C(=N)O

| product | barrier (kcal/mol) | reaction energy (kcal/mol) | kind |
|---|---|---|---|
| CCC(C)(Br)C(N)=O | 34 ± 1 | -13 ± 1 | [1,3] hydrogen shift |
| Br.C=C(CC)C(=N)O | 57 ± 1 | 20 ± 1 | loss of hydrogen bromide |
| CCC(C)(Br)C#N.O | 66 ± 1 | 12 ± 1 | loss of water |
| CCC(C)Br.N=C=O | 91 ± 1 | 4 ± 1 | loss of isocyanic acid |

* * *

Start: C=C=NC(=O)O.[O-]c1c[n+]#cs1

| product | barrier (kcal/mol) | reaction energy (kcal/mol) | kind |
|---|---|---|---|
| C=C=NC(=O)OC1(O)C=N[C]S1 | 18 ± 2 | -2 ± 2 | addition |
| C=C(/N=C(\[O-])O)Oc1c[n+]#cs1 | 19 ± 2 | -10 ± 2 | addition |

* * *

Start: ClCC1OCCO1

| product | barrier (kcal/mol) | reaction energy (kcal/mol) | kind |
|---|---|---|---|
| ClC1COCCO1 | 58 ± 1 | 5 ± 1 |  |
| CC1(Cl)OCCO1 | 60 ± 1 | -10 ± 1 |  |
| C=C1OCCO1.Cl | 69 ± 1 | 13 ± 1 | loss of hydrogen chloride |
| OCCO/C=C/Cl | 71 ± 1 | 14 ± 1 |  |
| CC=O.O=CCCl | 73 ± 1 | 10 ± 1 | loss of acetaldehyde |
| O=CCOCCCl | 86 ± 2 | 7 ± 1 |  |
| CC1OC=CO1.Cl | 87 ± 1 | 14 ± 1 | loss of hydrogen chloride |

* * *

Start: OC1COCC=C1Cl

| product | barrier (kcal/mol) | reaction energy (kcal/mol) | kind |
|---|---|---|---|
| ClC1=CCOC=C1.O | 74 ± 1 | 11 ± 1 | loss of water |
| Cl[C@@]12CCOC[C@@H]1O2 | 75 ± 1 | 9 ± 1 |  |
| C=C[C@@H](Cl)[C@@H](O)C=O | 78 ± 1 | 2 ± 1 |  |
| C=C(O)/C(Cl)=C\CO | 80 ± 1 | 11 ± 1 |  |
| O=CCOC/C=C/Cl | 94 ± 1 | 16 ± 1 |  |
| COC/C=C(/Cl)C=O | 100 ± 1 | 14 ± 1 |  |